Calculated reactions, lowest barriers found (gas phase, electronic energies; products apart; ±2 kJ/mol)

C=CC(C)N=C=O
* C/C=C/COC#N, activation energy 175 kJ/mol, ΔE = 103 kJ/mol  ([3,3] sigmatropic shift)
* C/C=C\COC#N, activation energy 185 kJ/mol, ΔE = 108 kJ/mol  ([3,3] sigmatropic shift)
* CC1=NC(=O)CC1, activation energy 261 kJ/mol, ΔE = -60 kJ/mol
* C=CC=C.N=C=O, activation energy 265 kJ/mol, ΔE = 65 kJ/mol  (loss of isocyanic acid)
* C=C=CC.N#CO, activation energy 294 kJ/mol, ΔE = 222 kJ/mol
* CC1C=CC(=O)N1, activation energy 314 kJ/mol, ΔE = -66 kJ/mol
* CC1C=CC(O)=N1, activation energy 334 kJ/mol, ΔE = -22 kJ/mol
* C[C@@H]1[C@@H]2CN1C2=O, activation energy 335 kJ/mol, ΔE = 223 kJ/mol
* C=C/C=N/C(C)=O, activation energy 365 kJ/mol, ΔE = 30 kJ/mol  ([1,3] shift of a group)
* C=C/C(C)=N\[C]O, activation energy 379 kJ/mol, ΔE = 196 kJ/mol  ([1,4] hydrogen shift)

* * *

C=CC(N=C=O)C(=O)OC
* COC(=O)/C=C/COC#N, activation energy 186 kJ/mol, ΔE = 101 kJ/mol  ([3,3] sigmatropic shift)
* C=CC1=NC(=O)OC1OC, activation energy 235 kJ/mol, ΔE = 38 kJ/mol
* COC(=O)C1=NC(=O)CC1, activation energy 283 kJ/mol, ΔE = -35 kJ/mol
* C=C=CC(=O)OC.N#CO, activation energy 314 kJ/mol, ΔE = 212 kJ/mol
* COC(=O)C1C=CC(=O)N1, activation energy 326 kJ/mol, ΔE = -63 kJ/mol

* * *

C=CC(CF)N=C=O
* N#COC/C=C/CF, activation energy 185 kJ/mol, ΔE = 106 kJ/mol  ([3,3] sigmatropic shift)
* O=C1CCC(CF)=N1, activation energy 268 kJ/mol, ΔE = -50 kJ/mol
* C=CC(=C)N=C=O.F, activation energy 272 kJ/mol, ΔE = 20 kJ/mol  (loss of hydrogen fluoride)
* C=C=CCF.N#CO, activation energy 305 kJ/mol, ΔE = 221 kJ/mol
* C[C@@H]1[C@@H](F)[C@H]1N=C=O, activation energy 312 kJ/mol, ΔE = 34 kJ/mol
* O=C1[C@@H]2CN1[C@@H]2CF, activation energy 329 kJ/mol, ΔE = 217 kJ/mol
* OC1=NC(CF)C=C1, activation energy 333 kJ/mol, ΔE = -26 kJ/mol
* C#C.O=C/N=C/CF, activation energy 354 kJ/mol, ΔE = 241 kJ/mol  (loss of acetylene)
* O=C1CC=C(CF)N1, activation energy 359 kJ/mol, ΔE = -66 kJ/mol
* C=C=CCF.N=C=O, activation energy 360 kJ/mol, ΔE = 117 kJ/mol  (loss of isocyanic acid)
* C=C/C(CF)=N\[C]O, activation energy 389 kJ/mol, ΔE = 206 kJ/mol  ([1,4] hydrogen shift)

* * *

C=CC(N=C=O)[N+](=O)[O-]
* C=C/C=N\C(=O)ON=O, activation energy 130 kJ/mol, ΔE = 13 kJ/mol  ([2,3] sigmatropic shift)
* O=C=N/C=C\CON=O, activation energy 174 kJ/mol, ΔE = -3 kJ/mol  ([2,3] sigmatropic shift)
* C=CC(N=C=O)ON=O, activation energy 233 kJ/mol, ΔE = 2 kJ/mol  ([1,2] shift of a group)
* C=C=CN=C=O.O=NO, activation energy 250 kJ/mol, ΔE = 124 kJ/mol
* C=C/C(N=C=O)=[N+](/[O-])O, activation energy 269 kJ/mol, ΔE = 15 kJ/mol  ([1,3] hydrogen shift)